Easiest reactions found, calculated (gas phase, electronic energies; reactants and products apart; closed-shell steps only; machine-learned potential)

Reactions of C=C(C)S/C(S)=C(/N)CC
  C=C=C.CCC(N)C(=S)S   barrier 64.7 ± 0.7 kcal/mol, energy change 40.5 ± 0.7 kcal/mol


Reactions of C=C1NCC(OC)=C2PN12
  C=C1NC[C@@]2(OC)[C@H]3N1P32   barrier 44.7 ± 0.7 kcal/mol, energy change -4.6 ± 0.7 kcal/mol
  C=C1NCC(OC)=C2[P-][NH+]12   barrier 47.5 ± 0.7 kcal/mol, energy change 16.2 ± 0.7 kcal/mol
  C=C1[NH2+]CC(OC)=C2[P-]N12   barrier 57.9 ± 0.7 kcal/mol, energy change 42.3 ± 0.7 kcal/mol
  C=C=NCC(OC)C1=[PH]=N1   barrier 66.4 ± 0.7 kcal/mol, energy change 10.2 ± 0.8 kcal/mol


Reactions of N=NC1=CNC1Br
  N=C/C(=C/Br)N=N   barrier 31.5 ± 0.5 kcal/mol, energy change -14.4 ± 0.5 kcal/mol
  N=C/C(=C\Br)N=N   barrier 40.0 ± 0.5 kcal/mol, energy change -11.0 ± 0.5 kcal/mol
  Br.N=NC1=CN=C1   barrier 53.6 ± 0.6 kcal/mol, energy change 54.8 ± 0.5 kcal/mol
  Br[C@@H]1N[C@H]2NN=C21   barrier 56.7 ± 0.5 kcal/mol, energy change 32.0 ± 0.5 kcal/mol
  N=N[C@@]12CN1[C@@H]2Br   barrier 69.0 ± 0.5 kcal/mol, energy change 15.3 ± 0.5 kcal/mol
  BrC1=CNC1.N#N   barrier 71.3 ± 0.5 kcal/mol, energy change -48.7 ± 0.5 kcal/mol
  N/N=C1/C=NC1Br   barrier 76.0 ± 0.5 kcal/mol, energy change -12.0 ± 0.5 kcal/mol


Reactions of CN1BCC(=C=O)CC1
  CN1CCC2(C=O)CB12   barrier 54.3 ± 0.7 kcal/mol, energy change 34.2 ± 0.6 kcal/mol
  C=[N+]1CCC2(C=O)C[BH-]12   barrier 68.4 ± 0.6 kcal/mol, energy change 22.9 ± 0.6 kcal/mol


Reactions of O=P(O)(O)OC(CO)c1ccco1
  OP1(O)(O)OCC(c2ccco2)O1   barrier 25.8 ± 0.9 kcal/mol, energy change 9.8 ± 0.9 kcal/mol
  C=C(OP(=O)(O)O)c1ccco1.O   barrier 76.7 ± 0.9 kcal/mol, energy change 12.5 ± 0.9 kcal/mol
  O=P(O)(O)O[C@@H]1CO[C@@H]2C=CO[C@H]21   barrier 83.2 ± 2.2 kcal/mol, energy change 33.1 ± 0.9 kcal/mol
  O=P(O)(O)O[C@@H]1[C@H](O)[C@@]12C=CCO2   barrier 85.2 ± 0.9 kcal/mol, energy change 34.6 ± 0.9 kcal/mol


Reactions of CC1NCN1N.N#CC(=C=O)N1NS1
  CC1NCN1[NH2+]/C([O-])=C(\C#N)N1NS1   barrier -4.3 ± 1.0 kcal/mol, energy change -12.3 ± 1.0 kcal/mol